Calculated reaction path (gas phase, no zero-point energy; ±0.5 kcal/mol)

SC1CN=C1Cl → C=N/C(Cl)=C/S (ring opening)

Start (Å)
S -1.822 0.549 0.954
C -0.142 0.564 0.327
C 0.760 -0.694 0.441
N 0.883 -0.722 -1.058
C 0.106 0.291 -1.127
Cl -0.462 1.085 -2.524
H -2.182 -0.592 0.353
H 0.314 1.485 0.688
H 1.719 -0.553 0.935
H 0.252 -1.576 0.820

Saddle point (Å), 31 kcal/mol above the start
S -1.986 0.984 0.821
C -0.345 0.638 0.344
C 1.118 -0.904 0.378
N 1.189 -0.442 -0.915
C 0.077 0.244 -0.961
Cl -0.779 0.581 -2.409
H -2.577 0.075 0.038
H 0.379 1.210 0.907
H 2.031 -0.970 0.961
H 0.318 -1.576 0.646

Product (Å), 0 kcal/mol from the start
S -2.306 1.379 0.554
C -0.705 0.708 0.426
C 1.587 -1.069 0.272
N 1.206 -0.307 -0.674
C -0.119 0.144 -0.639
Cl -0.922 0.003 -2.160
H -2.737 0.968 -0.644
H -0.116 0.814 1.326
H 2.624 -1.380 0.295
H 0.913 -1.421 1.054

Bond lengths, start to saddle to product (Å; atoms in order): C2–C3 1.55, 2.13, 2.90


C[Si](C)(C)[SiH2][Cl+][Al-]([Cl])([Cl])[Cl] → C[Si](C)(C)[Cl+][Al-]([Cl])([Cl])[Cl+][SiH2-] ([1,4] shift of a group)

Start (Å)
Si -0.450 0.208 -1.677
Cl -0.405 2.327 -1.306
Si -0.430 -0.874 0.401
C -1.882 -0.146 1.324
C -0.702 -2.689 0.048
C 1.154 -0.593 1.333
H -1.764 0.103 -2.341
H 0.609 -0.019 -2.671
H -1.734 0.919 1.509
H -2.815 -0.269 0.775
H -1.995 -0.640 2.290
H -1.636 -2.862 -0.488
H 0.112 -3.111 -0.540
H -0.753 -3.240 0.989
H 2.019 -0.973 0.791
H 1.326 0.465 1.527
H 1.097 -1.110 2.294
Al 1.862 3.092 -1.250
Cl 2.000 4.091 -3.072
Cl 2.905 1.277 -1.111
Cl 1.788 4.241 0.489

Saddle point (Å), 45 kcal/mol above the start
Si -1.283 0.102 -2.021
Cl -1.266 2.414 -1.577
Si 0.157 -0.682 0.507
C -1.311 0.145 1.288
C 0.085 -2.369 -0.267
C 1.418 -0.820 1.883
H -2.717 0.197 -2.451
H -0.622 0.294 -3.353
H -1.214 1.231 1.244
H -2.245 -0.132 0.805
H -1.341 -0.137 2.343
H -0.932 -2.620 -0.562
H 0.707 -2.399 -1.163
H 0.464 -3.114 0.436
H 2.376 -1.206 1.533
H 1.594 0.134 2.380
H 1.028 -1.521 2.626
Al 0.865 2.759 -1.203
Cl 1.872 3.232 -2.956
Cl 1.605 0.708 -0.644
Cl 1.062 3.981 0.470

Product (Å), 37 kcal/mol from the start
Si -2.049 -0.064 -2.633
Cl -1.698 2.212 -1.589
Si 0.472 -0.682 0.762
C -1.133 0.072 1.254
C 0.329 -2.437 0.214
C 1.863 -0.341 1.926
H -3.198 0.584 -3.363
H -1.021 0.328 -3.671
H -1.045 1.135 1.472
H -1.887 -0.083 0.483
H -1.462 -0.437 2.164
H -0.425 -2.523 -0.568
H 1.277 -2.821 -0.162
H 0.023 -3.058 1.058
H 2.803 -0.736 1.544
H 1.974 0.732 2.086
H 1.660 -0.812 2.889
Al 0.406 2.444 -1.244
Cl 1.476 3.164 -2.867
Cl 1.152 0.268 -1.090
Cl 0.783 3.248 0.651

Changing bonds at start, saddle and product (Å; atoms numbered as listed): Si1–Si3 2.34, 3.01, 4.27; Si3–Cl20 4.25, 2.31, 2.19


C#CC/C=C(\O)CCC → C=C1CC1C(=O)CCC

Start (Å)
C 3.080 -2.029 -1.254
C 2.413 -1.937 -0.252
C 1.589 -1.799 0.951
C 0.181 -1.314 0.705
C -0.221 -0.432 -0.219
O 0.584 0.150 -1.152
C -1.635 0.055 -0.319
C -1.894 1.366 0.428
C -1.056 2.539 -0.062
H 3.663 -2.128 -2.135
H 2.109 -1.134 1.646
H 1.547 -2.774 1.438
H -0.577 -1.691 1.376
H 1.442 -0.292 -1.159
H -1.872 0.187 -1.377
H -2.296 -0.716 0.075
H -2.954 1.608 0.323
H -1.714 1.203 1.494
H -1.336 3.455 0.455
H -1.199 2.695 -1.131
H 0.005 2.364 0.102

Saddle point (Å), 44 kcal/mol above the start
C 2.286 -1.891 -1.403
C 2.228 -2.066 -0.142
C 1.805 -1.438 1.125
C 0.413 -1.054 0.755
C 0.047 -0.247 -0.318
O 0.887 0.254 -1.141
C -1.426 0.026 -0.536
C -1.952 1.110 0.410
C -1.247 2.446 0.226
H 2.916 -2.307 -2.169
H 2.464 -0.592 1.313
H 1.821 -2.114 1.973
H -0.376 -1.642 1.209
H 1.591 -0.925 -1.612
H -1.548 0.346 -1.571
H -1.998 -0.892 -0.390
H -3.024 1.231 0.239
H -1.835 0.769 1.441
H -1.647 3.196 0.907
H -1.369 2.811 -0.794
H -0.178 2.354 0.413

Product (Å), -7 kcal/mol from the start
C 1.760 -2.905 -1.149
C 1.513 -1.959 -0.264
C 1.948 -1.097 0.819
C 0.522 -0.990 0.249
C 0.220 0.196 -0.613
O 1.105 0.871 -1.095
C -1.239 0.510 -0.829
C -1.868 1.136 0.422
C -1.220 2.460 0.800
H 2.730 -3.378 -1.195
H 2.594 -0.266 0.568
H 2.047 -1.512 1.812
H -0.294 -1.380 0.843
H 1.003 -3.224 -1.852
H -1.310 1.201 -1.669
H -1.765 -0.412 -1.082
H -2.930 1.285 0.230
H -1.800 0.437 1.257
H -1.709 2.899 1.667
H -1.284 3.170 -0.024
H -0.163 2.333 1.036

Bond lengths, start to saddle to product (Å; atoms in order): O6–H14 0.97, 1.45, 4.17; C1–H14 2.39, 1.21, 1.08; C2–C4 2.51, 2.26, 1.48